Calculated start, saddle point and product (gas phase, electronic energies; ±1.5 kJ/mol)

O=C1CC(C(=O)O)CO1 → O=C1CC(CO)C(=O)O1

Start (Å)
C -1.107 -0.454 0.575
O -1.474 0.061 -0.718
C -0.669 1.127 -1.033
O -0.868 1.809 -1.988
C 0.449 1.217 -0.013
C 0.375 -0.119 0.731
C 1.287 -1.154 0.097
O 2.307 -1.520 0.607
O 0.913 -1.640 -1.106
H -1.706 0.045 1.336
H -1.327 -1.517 0.581
H 0.236 2.052 0.655
H 1.394 1.413 -0.512
H 0.673 -0.040 1.771
H 0.061 -1.281 -1.384

Saddle point (Å), 187 kJ/mol above the start
C 0.539 0.755 -1.039
O 0.686 1.430 0.237
C -0.666 0.761 1.199
O -0.832 1.293 2.204
C -1.307 -0.113 0.184
C -0.162 -0.561 -0.709
C 0.786 -1.377 0.197
O 1.215 -2.459 -0.147
O 1.022 -0.721 1.295
H 1.527 0.613 -1.471
H -0.059 1.407 -1.671
H -1.793 -0.926 0.719
H -2.054 0.488 -0.337
H -0.471 -1.111 -1.589
H 1.233 0.747 0.769

Product (Å), 1 kJ/mol from the start
C 0.473 0.457 -1.487
O 1.053 1.597 -0.880
C -0.945 -0.310 1.812
O -1.609 -0.263 2.794
C -1.236 0.206 0.426
C -0.173 -0.445 -0.446
C 0.860 -0.900 0.564
O 1.991 -1.221 0.365
O 0.321 -0.887 1.827
H 1.212 -0.111 -2.050
H -0.286 0.819 -2.178
H -2.262 -0.019 0.154
H -1.107 1.289 0.448
H -0.558 -1.343 -0.933
H 1.931 1.357 -0.576

Bond lengths, start to saddle to product (Å; atoms in order): O2–C3 1.37, 1.79, 3.86; O9–H15 0.97, 1.57, 3.66; O2–H15 2.15, 1.02, 0.96; C3–O9 3.19, 2.25, 1.39